Loss of methylamine: 7 computed examples (gas phase, electronic energies; products apart; closed-shell steps only; ±0.6 kcal/mol)

reaction energy in kcal/mol
COC(N)(OC)[SiH2]CO → CN.COC(=O)[SiH2]CO: -9.2
NCC(N)(S)CP → CN.NC(=S)CP: 7.0
C=C(CCl)CCNC → C=CC(=C)CCl.CN: 15.6
CNC(N)C(C)(C)N → CC(C)(N)C=N.CN: 16.9
C=CC(CCNC)ON → C=CC(C=C)ON.CN: 19.7
CCOC(=S)C(C)(O)CN → CCOC(=S)C(C)=O.CN: 21.9
C#CCC(C)(O)CN → C#CCC(C)=O.CN: 16.7